Loss of ketene, calculated reaction energy and barrier (electronic energies, gas phase; products apart; closed-shell steps only)

(reaction energy, barrier; kcal/mol)
FC1(F)CC12CO2>>C=C(F)F.C=C=O  -21.2 ± 0.5  43.9 ± 2.1
CC(=O)OP>>C=C=O.OP  +37.0 ± 0.4  71.3 ± 0.4
CC/C(=C/P)ON(C)C(C)=O>>C=C=O.CC/C(=C/P)ONC  +40.2 ± 0.8  77.0 ± 0.8
C=C(O)OC(OC)C(=C)O>>C=C(O)C(O)OC.C=C=O  +9.3 ± 0.4  46.2 ± 0.4
C=CC(OC)OC/C=C\CC(C)=O>>C=C=O.C=CC(OC)OC/C=C\C  +28.8 ± 0.5  89.0 ± 0.5
C=CCOC/C=C/NC(C)=O>>C=C=O.C=CCOC/C=C/N  +40.4 ± 0.8  81.7 ± 0.8
CNC(Br)(C#N)C(C)=O>>C=C=O.CNC(Br)=C=N  +61.5 ± 0.6  78.9 ± 0.6
C=CCOC/C=C/CC(C)=O>>C=C=O.C=CCOC/C=C/C  +27.6 ± 0.5  91.5 ± 0.5
CCC1(C)C=C1SC(C)=O>>C=C=O.CCC1(C)CC1=S  +16.7 ± 0.7  56.5 ± 0.7